Addition, calculated barrier and reaction energy (gas phase, electronic energies; relative to separate molecules; closed-shell steps only; machine-learned potential)

(barrier, reaction energy; kcal/mol)
C/[N+](=[Si-]\O)C(F)=S.C=C | [CH2-]/C=[Si](\[OH2+])N(C)C(F)=S | 46.1 ± 0.6 | 15.6 ± 0.6
C/N=C(\C)C=O.OC(=S)N=S | C/C(C=O)=N\CS/N=C(/O)S | 21.5 ± 2.1 | -39.0 ± 2.1
N=C(O)CSS.S=C=CN1CO1 | O=C(CSS)NC(C=S)N1CO1 | 37.4 ± 0.9 | -38.5 ± 0.8
CC(=S)P(F)F.CC[Si](C)(N)S | CC[Si@@](C)(N)SS[C@H](C)P(F)F | 38.0 ± 0.8 | -26.5 ± 0.8
CC/C=C/ON.CCPON | CCC(CON)P(CC)ON | 49.3 ± 0.9 | -25.0 ± 0.8
C#CNCN=S.CC1(SN)C=N1 | C[C@@]1(SN)N[C@@H]1C=C=NCN=S | 14.8 ± 2.2 | -46.7 ± 2.2
C/C(O)=C/N.Nc1ccc(N)o1 | C=C(O)[C@@H](N)[C@]1(N)CC=C(N)O1 | 42.7 ± 0.8 | -10.8 ± 0.8
C=C([SiH3])SC.OC1C=C1CS | CS[C@@](C)([SiH3])SCC1=C[C@@H]1O | 33.6 ± 0.8 | -22.5 ± 0.8
C=C1CPCO1.N=N/C(Cl)=C\N | N=NC(Cl)(CN)CC1=CPCO1 | 36.2 ± 0.8 | -20.1 ± 0.8
C#CNCN=S.CC1(SN)C=N1 | C[C@@]1(SN)N[C@H]1C=C=NCN=S | 16.1 ± 2.2 | -45.4 ± 2.2
CC/C(F)=C/S.O=C1CC(Br)C1 | CC[C@@](F)(C=S)O[C@H]1C[C@@H](Br)C1 | 35.9 ± 0.9 | -7.7 ± 0.8
C#CPOC.C=CC/C=C\Cl | COP/C=C/C/C=C/C=C\Cl | 37.6 ± 0.8 | -37.4 ± 0.8
C/C(F)=C\O.S=CN1OP1 | C/C(F)=C\OC(S)N1OP1 | 33.7 ± 0.7 | -12.3 ± 0.7
C#CNOC=O.CCC1=C(P)C1 | CC[C@@]1(C=C=NOC=O)C[C@H]1P | 18.8 ± 0.8 | -60.8 ± 0.8
C/C=C(/F)S.CN1[C@@H]2B[C@@H]21 | C/C=C(/F)S[BH-]1C2C1[NH+]2C | -7.2 ± 0.7 | -38.7 ± 0.7
BrC1CN=N1.N=C1CC(F)O1 | N[C@@]1(N2N=C[C@H]2Br)C[C@@H](F)O1 | 37.0 ± 0.8 | -17.4 ± 0.8
FC(CS)CCl.O=NC1C=C1O | OC1=C[C@@H]1N(O)SC[C@H](F)CCl | 38.8 ± 2.2 | -14.4 ± 0.9
C#C/C(P)=C\C.C1=NCCOC1 | C#CC(P)(CC)N1C=COCC1 | 37.7 ± 0.9 | -12.1 ± 0.8
C=NN(O)CC.C=NN=C | C=NNCON(CC)N=C | 44.3 ± 0.7 | -16.4 ± 0.7
C=C(F)C(=S)Cl.CP(S)CC=S | CP(CC=S)SC/C(F)=C(\S)Cl | 16.3 ± 0.8 | -15.3 ± 0.8
N=C1C=C1Cl.[SiH3]C1CC1 | NC1=C(Cl)C1[SiH2]C1CC1 | 52.5 ± 0.7 | -27.7 ± 0.6
C=C(C)/C=N\Cl.O/C=C(/O)S | C[C@@H](/C=N\Cl)C[C@](O)(S)C=O | 33.7 ± 0.8 | -31.4 ± 0.8
C=C(Cl)/N=C/N.CC1=C(N)C1 | C[C@](Cl)(/N=C/N)[C@]1(C)CC1=N | 34.4 ± 0.8 | -37.8 ± 0.8
NC1CSNO1.NN1C=NOC1 | N[C@@H]1CSN([C@H]2NOCN2N)O1 | 42.3 ± 0.9 | -5.2 ± 0.8
C=C=C(C)Cl.FC1C2=C1N2 | C#C[C@@](C)(Cl)[C@]12N[C@H]1[C@@H]2F | 11.7 ± 0.7 | -77.9 ± 0.7